Computed reactions, easiest found (electronic energies, gas phase; products apart; machine-learned potential, ±0.8 kcal/mol)

Reactions of C=COC1SC(C)=C=CN1S
* C=COC=S.CC#C/C=N/S, barrier 25.2 kcal/mol, energy change 3.3 kcal/mol
* CC1=C=C[N+]([S-])=CS1.CC=O, barrier 33.5 kcal/mol, energy change 5.0 kcal/mol
* CC1=C=CN2S[C@@H](C)O[C@H]2S1, barrier 46.9 kcal/mol, energy change -15.0 kcal/mol
* C=COC(=S)N(S)C=C=CC, barrier 50.8 kcal/mol, energy change -19.2 kcal/mol